Isomers, calculated energies in kJ/mol (gas phase, no zero-point energy; best shapes found; from a machine-learned potential, ±2 kJ/mol)

isomer,energy
C#CCCNC=O,0
C=C=CCNC=O,3
C#CC(C=O)CN,72
C#C[C@@H]1CN[C@H]1O,112
OC1C=C=CCN1,138

isomer,energy
CNC(N)(F)CSC=O,0
CNC1(F)CSCON1,191
CN1CONC1(F)CS,208
C/N=C(/F)CSCON,243